[R]CC(=O)CCC ([1,3] hydrogen shift): calculated barriers for 5 substituents R (electronic energies, gas phase; closed-shell steps only; lowest routes found; machine-learned potential)

R = bromo: CCCC(=O)CBr → CC/C=C(\O)CBr

| R | barrier (kcal/mol) | reaction energy (kcal/mol) |
|---|---|---|
| 4-pyridyl | 74.1 ± 0.8 | 10.6 ± 0.8 |
| methoxycarbonyl | 74.8 ± 0.4 | 7.5 ± 0.4 |
| isopropyl | 72.8 ± 0.4 | 10.6 ± 0.4 |
| bromo | 74.6 ± 0.5 | 8.3 ± 0.5 |
| H | 72.6 ± 0.2 | 10.6 ± 0.2 |